Calculated reactions, lowest barriers found (electronic energies, gas phase; products apart; ±3 kJ/mol)

reaction, reaction energy, barrier (kJ/mol)
C[C@H](C=S)OC(=N)[C@](C)(O)Cl>>CC(=O)C(=N)OC(C)C=S.Cl,33,155
C[C@H](C=S)OC(=N)[C@](C)(O)Cl>>C=C(O)C(=N)OC(C)C=S.Cl,78,186
C[C@H](C=S)OC(=N)[C@](C)(O)Cl>>C=CC=S.CC(O)(Cl)C(N)=O,-6,197
C[C@H](C=S)OC(=N)[C@](C)(O)Cl>>CC(O)(Cl)C(N)=O.CC=C=S,7,228
C[C@H](C=S)OC(=N)[C@](C)(O)Cl>>C[C@H]1O[C@H]([C@](C)(O)Cl)NC1=S,-94,250
C[C@H](C=S)OC(=N)[C@](C)(O)Cl>>C/C(=C\S)OC(=N)C(C)(O)Cl,-3,276
C[C@H](C=S)OC(=N)[C@](C)(O)Cl>>CC(O)(Cl)C#N.CC(O)C=S,65,282
C[C@H](C=S)OC(=N)[C@](C)(O)Cl>>CC(O)(Cl)C(=N)O.CC=C=S,70,328
C[C@H](C=S)OC(=N)[C@](C)(O)Cl>>CC(=O)Cl.CC(C=S)OC=N,41,387